Easiest computed reactions found for C=NCc1cccs1, by partner (gas phase, electronic energies; relative to separate molecules; ±0.7 kcal/mol)

| partner | products | barrier (kcal/mol) | reaction energy (kcal/mol) |
|---|---|---|---|
| hydrogen sulfide | SCNCc1cccs1 | 25.9 | -18.4 |
| furan | C1=COC(C/N=C/c2cccs2)C1 | 32.9 | -16.3 |
| dimethylamine | CN(C)CNCc1cccs1 | 36.8 | -19.5 |
| imidazole | C=NC[C@]12SC=C[C@H]1[C@H]1C=N[C@@H]2N1 | 38.4 | +13.0 |
| methylamine | CNCNCc1cccs1 | 40.2 | -16.5 |
| water | OCNCc1cccs1 | 45.8 | -11.3 |